Calculated reactions, lowest barriers found (electronic energies, gas phase; relative to separate molecules; products apart, ions in contact; closed-shell steps only)

product, reaction energy, barrier (kJ/mol)

C/C=N/C(S)C1=CCO1
C=CC(=O)C(S)/N=C/C	-114 ± 3	116 ± 3
C#CC(S)/N=C/C.C=O	98 ± 3	312 ± 3


C/C=C(\C)C(C#N)=C(C)C
C/C=C(\C)[C@]1(C#N)C[C@H]1C	43 ± 3	298 ± 9
C.C=C(C)C(=C=CC)C#N	143 ± 3	390 ± 3
C=C=CC.CC(C)=C=C=N	327 ± 3	400 ± 3


CCN(OC)C(Br)(CN)OC
C/C=N/C(Br)(CN)OC.CO	-111 ± 3	221 ± 3
C=C.CONC(Br)(CN)OC	77 ± 3	329 ± 3
C=[OH+].CC/N=C(/CN)OC.[Br-]	123 ± 9	369 ± 9
C=N.CCN(OC)C(Br)OC	98 ± 3	434 ± 3


CCC(C)(S)CCF
C=CC(C)(S)CC.F	50 ± 2	261 ± 2
C/C=C(/C)CCF.S	77 ± 2	275 ± 3
CC/C(C)=C/CF.S	83 ± 2	275 ± 3
C=C(CC)CCF.S	84 ± 2	278 ± 2
CC.CC(=S)CCF	73 ± 2	317 ± 2
CCC(C)=S.CCF	67 ± 2	331 ± 2
CCC(CS)CCF	7 ± 2	362 ± 2
C.CCC(=S)CCF	65 ± 2	363 ± 9


C=C1CCCNC1=C
C1CNC2=C(C1)CC2	39 ± 2	188 ± 2
C=C1CCCN=C1C	-32 ± 2	238 ± 2
C=CCC(=C)C(=C)N	56 ± 2	334 ± 2
C=C1NC[C@H]2C[C@@]12C	21 ± 2	364 ± 9
CC12CCCN=C1C2	118 ± 2	384 ± 9
C=NC(=C)C(=C)CC	69 ± 2	462 ± 2


C/C(S)=C/C#N.SN1CCC1Cl
C/C(S)=C/C(=N)SN1CCC1Cl	-52 ± 4	216 ± 4